Calculated reactions (gas phase, no zero-point energy; machine-learned potential, ±0.7 kcal/mol)

CO[C@@]1(Br)C[C@H](CF)CO1

| product | barrier (kcal/mol) | kind |
|---|---|---|
| Br.COC1=CC(CF)CO1 | 24 | loss of hydrogen bromide |
| COC(=O)CC(CF)CBr | 54 |  |
| CBr.O=C1CC(CF)CO1 | 57 | loss of bromomethane |
| C=C1COC(Br)(OC)C1.F | 65 | loss of hydrogen fluoride |
| COCC(CF)CC(=O)Br | 82 |  |
| CO[C@@]1(Br)C[C@H](F)CCO1 | 96 |  |